Isomers by computed energy, kcal/mol (gas phase, no zero-point energy; best shapes found; from a machine-learned potential, ±0.5 kcal/mol)

NC[C@@H](S)[C@H](S)C=O  0
OC[C@@H]1SNC[C@H]1S  1
NCC(S)/C(S)=C\O  2
NCC(S)C(=S)CO  4
NC[C@@H]1S[C@@]1(S)CO  5
NC/C(S)=C(\S)CO  5

C=C1C[C@@H](O)[C@H](C)O1  0
C=C1C[C@H]([C@H](C)O)O1  16
C#CC[C@@H](O)[C@H](C)O  24

C/C(=C\CC=S)CC(N)=O  0
C/C=C(/C)CC(=N)OC=S  14
C=CC(C)(C)C(=N)OC=S  17
C=C[C@@]1(C)C[C@]1(N)OC=S  32

O=C(O)C[C@H]1OC=CC[C@H]1O  0
O=C1C=C(O)C[C@@H](O)[C@H](O)C1  10
C=C1C[C@H]([C@H](O)CC(=O)O)O1  17
C#CC[C@@H](O)[C@H](O)CC(=O)O  24
C#CC[C@H]1OC(O)(O)C[C@H]1O  33
C#CC[C@@H](O)[C@H](O)C=C(O)O  45
O[C@@H]1C=C=CC(O)(O)C[C@H]1O  47

C[C@@]1(Br)C=CC[C@@]1(C)Cl  0
C[C@@H]1C(Br)=CC[C@@]1(C)Cl  1
CC1(C)CC=C(Br)C1Cl  3
C[C@@]1(Cl)CC[C@@]2(Br)C[C@H]21  7

O=C(O)CC(O)CO  0
OC1COC(O)(O)C1  10
OCC1CC(O)(O)O1  26
OCC(O)C=C(O)O  28

CC(C)(Br)CCl  0
CC(CCl)CBr  3
CCC(C)(Cl)Br  3
CC(C)C(Cl)Br  5

C=C1CCC(C(O)O)O1  0
O[C@@H]1CCC=CO[C@H]1O  5
C#CCCC(O)C(O)O  24

CC(=O)C(=O)/C=C(/[O-])O  0
CC1(O)OC([O-])=CC1=O  3
CC(=O)C(=O)CC(=O)[O-]  8
CC(=O)C(=O)/C=C(\[O-])O  12
C=C([O-])C(=O)CC(=O)O  23
C=C([O-])OC(=O)C(C)=O  31

OCC[C@@H](O)[C@H](O)c1ccco1  0
OCC[C@H]1O[C@H]2C=CO[C@@H]2[C@H]1O  32
O[C@H]1[C@H](O)C[C@@H](O)[C@@H]2C=C[C@@H]1O2  57